Lowest calculated barriers found (gas phase, no zero-point energy; relative to separate molecules; products apart, ions in contact)

{"reactant": "CN[C@](N)(O[C@@H]1CO1)[C@H](C)Cl", "reactions_kcal_mol": [{"product": "CNC(=N)C(C)Cl.O=CCO", "barrier": 26, "reaction_energy": -10, "error": 1}]}

{"reactant": "CC/C(C)=N\\C(=S)C(=O)Br", "reactions_kcal_mol": [{"product": "C/C=C(C)\\N=C(/S)C(=O)Br", "barrier": 26, "reaction_energy": 3, "error": 1, "type": "[1,5] hydrogen shift"}]}

{"reactant": "CCSN[SiH3].NC(S)=C=C=S", "reactions_kcal_mol": [{"product": "CC/[S+]=N/[SiH3].N/C(S)=C/[C][S-]", "barrier": 38, "reaction_energy": 26, "error": 2, "type": "hydrogen transfer between molecules"}, {"product": "CCSN[SiH2]SC#CC(N)S", "barrier": 41, "reaction_energy": -29, "error": 1, "type": "addition"}, {"product": "CCSN([SiH3])C(N)(S)C=C=S", "barrier": 44, "reaction_energy": -13, "error": 1, "type": "addition"}]}

{"reactant": "CC1O[SiH2]S1.C[Si@H]1C[C@H]1O", "reactions_kcal_mol": [{"product": "C=CO.C[SiH-][O+]1[SiH2]SC1C", "barrier": 40, "reaction_energy": 21, "error": 2}]}

{"reactant": "FCN=C=CB1CCC1", "reactions_kcal_mol": [{"product": "C=CCBC=C=NCF", "barrier": 48, "reaction_energy": 3, "error": 1}, {"product": "CCCB=C=C=NCF", "barrier": 65, "reaction_energy": 9, "error": 1}, {"product": "FCN=C=CBC1CC1", "barrier": 66, "reaction_energy": 4, "error": 1}, {"product": "C=NC#CB1CCC1.F", "barrier": 67, "reaction_energy": 25, "error": 1, "type": "loss of hydrogen fluoride"}, {"product": "FCNC#CB1CCC1", "barrier": 84, "reaction_energy": 9, "error": 1}]}

{"reactant": "S=C1CN=CCS1", "reactions_kcal_mol": [{"product": "C=CN=C.S=C=S", "barrier": 49, "reaction_energy": 15, "error": 1, "type": "retro-[4+2] cycloaddition"}, {"product": "SC1=CN=CCS1", "barrier": 53, "reaction_energy": 1, "error": 1, "type": "[1,3] hydrogen shift"}, {"product": "S=c1cnccs1.[H][H]", "barrier": 56, "reaction_energy": 24, "error": 1, "type": "loss of hydrogen"}, {"product": "S=C=C/N=C\\CS", "barrier": 70, "reaction_energy": 30, "error": 1}, {"product": "S=C/C=N\\CC=S", "barrier": 70, "reaction_energy": 30, "error": 1}, {"product": "[SH+]=C1C[N-]C=CS1", "barrier": 72, "reaction_energy": 27, "error": 2, "type": "[1,4] hydrogen shift"}, {"product": "S=C1CN[C]CS1", "barrier": 78, "reaction_energy": 32, "error": 1, "type": "[1,2] hydrogen shift"}, {"product": "S=CC1N=CCS1", "barrier": 99, "reaction_energy": 6, "error": 1}]}

{"reactant": "CC1=CC=N[C@](F)(Br)[C@]1(C)N", "reactions_kcal_mol": [{"product": "C[C@@]1(Br)C=CN=C(F)[C@]1(C)N", "barrier": 16, "reaction_energy": -2, "error": 1, "type": "[1,5] shift of a group"}, {"product": "C[C@]1(F)C=CN=C(Br)[C@]1(C)N", "barrier": 48, "reaction_energy": 5, "error": 1, "type": "[1,5] shift of a group"}, {"product": "C[C@@]12N[C@]1(C)C=CN[C@]2(F)Br", "barrier": 54, "reaction_energy": 12, "error": 1}, {"product": "C[C@]12C=CN[C@](F)(Br)[C@@]1(N)C2", "barrier": 71, "reaction_energy": 7, "error": 1}]}

{"reactant": "C=C1C=CC/C1=N/C", "reactions_kcal_mol": [{"product": "C=NC1=C(C)C=CC1", "barrier": 35, "reaction_energy": -3, "error": 1, "type": "[1,5] hydrogen shift"}, {"product": "C=C1C=CC=C1NC", "barrier": 70, "reaction_energy": 0, "error": 1, "type": "[1,3] hydrogen shift"}, {"product": "C=N[C@]12CC=C[C@H]1C2", "barrier": 74, "reaction_energy": 15, "error": 1}, {"product": "C/N=C1/C=CC=C1C", "barrier": 77, "reaction_energy": 1, "error": 1, "type": "[1,5] hydrogen shift"}]}